Calculated reactions, lowest barriers found (electronic energies, gas phase; reactants and products apart; closed-shell steps only; machine-learned potential)

reaction, barrier, reaction energy (eV)
C/C=C(\N)OC(C)(Cl)OC>>CC#CN.COC(C)=O.Cl,1.48 ± 0.03,1.09 ± 0.03
C/C=C(\N)OC(C)(Cl)OC>>C=C(Cl)OC.CCC(N)=O,1.86 ± 0.03,-0.13 ± 0.03
C=CC(Cl)C#CC(=N)P>>C=CC(Cl)C#CC(N)=P,1.83 ± 0.03,-0.28 ± 0.03
C=CC(Cl)C#CC(=N)P>>N=C(P)C#C/C=C\CCl,2.10 ± 0.09,-0.31 ± 0.03
C=CC(Cl)C#CC(=N)P>>PC1=C=C2[C@@H](CN1)[C@H]2Cl,2.46 ± 0.03,1.43 ± 0.03
C=CC(Cl)C#CC(=N)P>>PC1=C=CC(Cl)=CCN1,2.79 ± 0.03,-0.21 ± 0.03
C=CC(Cl)C#CC(=N)P>>N=C1C#CC(Cl)CCP1,3.33 ± 0.03,-0.40 ± 0.03
CC(=O)C1(F)SS1=O.N[C@@H]1N[C@H]1CO>>CC1(O)S(=O)SC1(F)OCC1NC1N,1.41 ± 0.04,-0.79 ± 0.04
CCC1=NCC(O)(S)CO1>>CCC1=NCC(=S)CO1.O,1.92 ± 0.03,0.59 ± 0.03
CCC1=NCC(O)(S)CO1>>CCC1=NCC(=O)CO1.S,2.08 ± 0.03,0.54 ± 0.03
CCC1=NCC(O)(S)CO1>>C=C(O)S.C=NC(=O)CC,2.40 ± 0.03,1.26 ± 0.03
CCC1=NCC(O)(S)CO1>>CCC1=NCC(O)=CO1.S,2.83 ± 0.03,0.89 ± 0.03
CCC1=NCC(O)(S)CO1>>C/C=C1/NCC(O)(S)CO1,3.05 ± 0.03,0.58 ± 0.03
CCC1=NCC(O)(S)CO1>>CCC1=NC=C(S)CO1.O,3.20 ± 0.03,0.53 ± 0.03
CCC1=NCC(O)(S)CO1>>C=NC(CC)OCC(=O)S,3.27 ± 0.03,0.74 ± 0.03
CCC1=NCC(O)(S)CO1>>CC/C(=N/CC(=O)S)OC,4.04 ± 0.03,0.24 ± 0.03
FC(Cl)Oc1ccccc1>>Fc1ccccc1.O=CCl,3.17 ± 0.03,0.26 ± 0.03
FC(Cl)Oc1ccccc1>>O=C(F)Cl.c1ccccc1,4.06 ± 0.03,-0.09 ± 0.03
FC(Cl)Oc1ccccc1>>FC1(Cl)OC12C=CCC=C2,4.19 ± 0.03,1.50 ± 0.03
COC(N)(OC)[SiH2]CO>>CO.COC(=N)[SiH2]CO,1.92 ± 0.03,0.23 ± 0.03
COC(N)(OC)[SiH2]CO>>CO.CO/C(N)=[SiH]\CO,2.63 ± 0.03,1.74 ± 0.03
COC(N)(OC)[SiH2]CO>>COC(N)(OC)[SiH](C)O,2.67 ± 0.03,-2.23 ± 0.03
COC(N)(OC)[SiH2]CO>>CN.COC(=O)[SiH2]CO,2.78 ± 0.03,-0.40 ± 0.03
COC(N)(OC)[SiH2]CO>>COC(OC)=[SiH]CO.N,2.81 ± 0.03,1.56 ± 0.03
COC(N)(OC)[SiH2]CO>>C1O[SiH2]1.COC(N)OC,3.12 ± 0.03,0.48 ± 0.03
C[C@@H](C=O)[C@@](Cl)(CO)C[SiH3]>>C[C@H]1[C@H](O)OC[C@@]1(Cl)C[SiH3],1.67 ± 0.03,-0.34 ± 0.03
C[C@@H](C=O)[C@@](Cl)(CO)C[SiH3]>>CC(C=O)/C(=C\[SiH3])CO.Cl,1.97 ± 0.03,0.77 ± 0.03
C[C@@H](C=O)[C@@](Cl)(CO)C[SiH3]>>C=O.C[C@@H](C=O)[C@H](Cl)C[SiH3],4.22 ± 0.03,0.86 ± 0.03
NC1(N)[C@@H](F)[C@@H]1CCl>>C=CC(F)C(=N)N.Cl,0.84 ± 0.02,-0.21 ± 0.02
NC1(N)[C@@H](F)[C@@H]1CCl>>N.N=C1[C@@H](F)[C@@H]1CCl,2.61 ± 0.02,1.33 ± 0.02
NC1(N)[C@@H](F)[C@@H]1CCl>>C=C1C(F)C1(N)N.Cl,3.15 ± 0.03,1.40 ± 0.02
NC1(N)[C@@H](F)[C@@H]1CCl>>F.NC1(N)C=C1CCl,3.36 ± 0.02,1.43 ± 0.02
CC#CC(F)Cl>>CC(Cl)=C=CF,2.30 ± 0.02,0.08 ± 0.02
CC#CC(F)Cl>>C=C=C=CF.Cl,2.54 ± 0.02,1.19 ± 0.02
CC#CC(F)Cl>>CC(F)=C=CCl,2.81 ± 0.02,0.03 ± 0.02
CC#CC(F)Cl>>CC1=C(Cl)C1F,2.87 ± 0.09,0.45 ± 0.02
CC#CC(F)Cl>>C=C=C=CCl.F,3.16 ± 0.02,0.90 ± 0.02
N=C(Cl)C#CBr.N[C@@]12N[C@@H]1CO2>>NC1=N[C@@H]1CO[C@@](N)(Cl)C#CBr,1.04 ± 0.04,-1.06 ± 0.04
C#CC(F)Cl>>FC=C=CCl,2.46 ± 0.02,0.03 ± 0.02
C#CC(F)Cl>>FC1C=C1Cl,2.96 ± 0.09,0.44 ± 0.02
C#CC(F)Cl>>FC1=CC1Cl,3.42 ± 0.09,0.71 ± 0.02
CS[C@@H]1[C@@H](N=O)[C@]1(C)S>>C=C(S)C(/C=N\O)SC,1.07 ± 0.03,-0.85 ± 0.03
CS[C@@H]1[C@@H](N=O)[C@]1(C)S>>CSC(/C=N/O)C(C)=S,1.55 ± 0.03,-1.03 ± 0.03
CS[C@@H]1[C@@H](N=O)[C@]1(C)S>>C=C(S)C(/C=N/O)SC,1.91 ± 0.03,-0.82 ± 0.03
CS[C@@H]1[C@@H](N=O)[C@]1(C)S>>CS[C@@H]1/C(=N/O)[C@]1(C)S,2.77 ± 0.03,-0.01 ± 0.03